Computed reactions and their energies (electronic energies, gas phase; reactants and products apart; closed-shell steps only)

Reactions of C=CC=C=S
- S=C1C=CC1: reaction energy 3.7 ± 0.4 kcal/mol  (ring closure (ring of 4))
- [C]1C=CCS1: reaction energy 18.5 ± 0.4 kcal/mol  (ring closure (ring of 5))
- C=CC#CS: reaction energy 14.0 ± 0.4 kcal/mol
- C#C.C#CS: reaction energy 57.9 ± 0.4 kcal/mol  (loss of acetylene)
- C=C1C=C1S: reaction energy 33.4 ± 0.4 kcal/mol

* * *

Reactions of NC(=C=O)/C(SS)=C(\P)S
- N/C(C=O)=C(\SS)C(=P)S: reaction energy -16.5 ± 0.7 kcal/mol  ([1,5] hydrogen shift)
- NC(=C=O)C(=S)C(P)=S.S: reaction energy 16.7 ± 0.7 kcal/mol  (loss of hydrogen sulfide)
- NC(=C=O)C(=S)C(=P)S.S: reaction energy 12.2 ± 0.7 kcal/mol  (loss of hydrogen sulfide)

* * *

Reactions of C=C1C(C)CCN1N
- C=C1N=CCC1C.N: reaction energy -10.2 ± 0.6 kcal/mol  (loss of ammonia)
- CC1=[N+](N)[CH-]CC1C: reaction energy 34.2 ± 0.6 kcal/mol  ([1,4] hydrogen shift)

* * *

Reactions of C=CC1N=C1C.CCC(=N)NO
- CC/C(=N/O)N[C@@H](C)[C@H]1N=C1C: reaction energy -27.1 ± 0.8 kcal/mol  (addition)
- CC/C(=N/O)NCCC1N=C1C: reaction energy -23.4 ± 0.8 kcal/mol  (addition)

* * *

Reactions of CN(S)C(=O)Br.OC1=CC(Cl)O1
- CN(S)[C@@](O)(Br)[C@H]1C(=O)O[C@@H]1Cl: reaction energy -32.5 ± 0.8 kcal/mol  (addition)
- CN(S)[C@@H](Br)O[C@]1(O)C=C(Cl)O1: reaction energy -1.0 ± 0.8 kcal/mol  (addition)

* * *

Reactions of CC1=NC2N=C12.N=CON=C=S
- CC1=NCN=C1C(=N)ON=C=S: reaction energy -98.0 ± 0.9 kcal/mol

* * *

Reactions of C=C(CF)SN.CC1C=C(S)C1
- C[C@@H]1CC(=S)[C@H]1C[C@@H](CF)SN: reaction energy -31.7 ± 0.8 kcal/mol  (addition)
- C[C@@H]1CC(=S)[C@H]1[C@@](C)(CF)SN: reaction energy -32.4 ± 0.8 kcal/mol  (addition)
- C[C@@H]1CC(=S)[C@@H]1[C@@](C)(CF)SN: reaction energy -29.6 ± 0.8 kcal/mol  (addition)
- C[C@@H]1C=C(S)[C@H]1[C@](C)(CF)SN: reaction energy -28.1 ± 0.8 kcal/mol  (addition)
- C[C@@H]1C=C(SC[C@@H](CF)SN)C1: reaction energy -23.5 ± 0.8 kcal/mol  (addition)

* * *

Reactions of C1=NCN[SiH2]1.N[C@@H]1C(=O)[C@@H]1N
- NC1=C(O[C@@H]2NCN[SiH2]2)[C@H]1N: reaction energy 3.5 ± 0.8 kcal/mol  (addition)